Easiest reactions found, calculated (gas phase, electronic energies; ±0.6 kcal/mol)

product, barrier, reaction energy (kcal/mol)

C/N=C(\C)C(N)(S)C=S
C/N=C(\C)C([NH3+])([S-])C=S	26	4  ([1,3] hydrogen shift)
C/N=C(\C)C([NH3+])(S)[C-]=S	65	63  ([1,3] hydrogen shift)